Lowest calculated barriers found (gas phase, no zero-point energy; relative to separate molecules; products apart, ions in contact; closed-shell steps only; from a machine-learned potential)

Reactant: C#CC(CC=O)(OC)ON
Product: C#C[C@@]1(OC)C[C@H](O)NO1
Barrier: 34.6 ± 0.7 kcal/mol
Reaction energy: -8.6 ± 0.7 kcal/mol

Reactant: C#CC(CC=O)(OC)ON
Product: C=C=C(CC=O)OC.N=O
Barrier: 44.8 ± 0.7 kcal/mol
Reaction energy: 26.1 ± 0.7 kcal/mol

Reactant: C#CC(CC=O)(OC)ON
Product: C=C=C(CC=O)ON.C=O
Barrier: 47.3 ± 0.7 kcal/mol
Reaction energy: 14.9 ± 0.7 kcal/mol

Reactant: C#CC(CC=O)(OC)ON
Product: C#CC(/C=C/O)(OC)ON
Barrier: 69.9 ± 0.7 kcal/mol
Reaction energy: 9.6 ± 0.7 kcal/mol

* * *

Reactant: CC(C)CF
Product: C=C(C)C.F
Barrier: 63.3 ± 0.4 kcal/mol
Reaction energy: 10.9 ± 0.4 kcal/mol

Reactant: CC(C)CF
Product: CC(C)(C)F
Barrier: 80.1 ± 0.5 kcal/mol
Reaction energy: -7.4 ± 0.3 kcal/mol

Reactant: CC(C)CF
Product: CC1CC1.F
Barrier: 85.1 ± 0.4 kcal/mol
Reaction energy: 20.3 ± 0.4 kcal/mol

Reactant: CC(C)CF
Product: CCC(C)F
Barrier: 88.0 ± 0.3 kcal/mol
Reaction energy: -3.0 ± 0.3 kcal/mol

Reactant: CC(C)CF
Product: C=CC.CF
Barrier: 107.5 ± 0.3 kcal/mol
Reaction energy: 27.8 ± 0.3 kcal/mol

* * *

Reactant: C=CC=C.CC(=O)OC(=O)CN
Product: C=CC(C)OC(=C)OC(=O)CN
Barrier: 44.0 ± 0.8 kcal/mol
Reaction energy: 6.0 ± 0.8 kcal/mol

Reactant: C=CC=C.CC(=O)OC(=O)CN
Product: C=CCCNCC(=O)OC(C)=O
Barrier: 53.4 ± 0.8 kcal/mol
Reaction energy: -13.7 ± 0.8 kcal/mol

Reactant: C=CC=C.CC(=O)OC(=O)CN
Product: CC(=O)C/C=C\COC(=O)CN
Barrier: 54.1 ± 0.9 kcal/mol
Reaction energy: -12.7 ± 0.8 kcal/mol

* * *

Reactant: CC(=O)OC(=O)CCC#N.CS
Product: CC(O)(CS)OC(=O)CCC#N
Barrier: 76.8 ± 0.8 kcal/mol
Reaction energy: -13.4 ± 0.8 kcal/mol

* * *

Reactant: CP(C)C.FCCF
Product: C=CF.C[PH](C)(C)F
Barrier: 54.0 ± 0.6 kcal/mol
Reaction energy: 8.0 ± 0.6 kcal/mol

Reactant: CP(C)C.FCCF
Product: CP(C)(C)(F)CCF
Barrier: 61.3 ± 0.7 kcal/mol
Reaction energy: -22.2 ± 0.6 kcal/mol

Reactant: CP(C)C.FCCF
Product: CP(C)CCCF.F
Barrier: 94.5 ± 0.6 kcal/mol
Reaction energy: -11.6 ± 0.6 kcal/mol

* * *

Reactant: CN1CCCC1=O
Product: CN1CCC=C1O
Barrier: 77.5 ± 0.5 kcal/mol
Reaction energy: 28.7 ± 0.5 kcal/mol

Reactant: CN1CCCC1=O
Product: COC1=NCCC1
Barrier: 78.5 ± 0.5 kcal/mol
Reaction energy: 19.4 ± 0.5 kcal/mol

Reactant: CN1CCCC1=O
Product: C[NH+]1CCC=C1[O-]
Barrier: 82.3 ± 0.5 kcal/mol
Reaction energy: 39.8 ± 0.5 kcal/mol

Reactant: CN1CCCC1=O
Product: C/N=C/CCC=O
Barrier: 93.7 ± 0.5 kcal/mol
Reaction energy: 32.0 ± 0.5 kcal/mol

Reactant: CN1CCCC1=O
Product: C=CCC(=O)NC
Barrier: 95.0 ± 2.1 kcal/mol
Reaction energy: 15.7 ± 0.5 kcal/mol

Reactant: CN1CCCC1=O
Product: C=CC/C(O)=N/C
Barrier: 101.7 ± 2.1 kcal/mol
Reaction energy: 31.6 ± 0.5 kcal/mol

* * *

Reactant: C=CC(=C)OC.CC(=O)CF
Product: COC1=CCC(C)(CF)OC1
Barrier: 31.9 ± 0.8 kcal/mol
Reaction energy: -21.2 ± 0.8 kcal/mol

Reactant: C=CC(=C)OC.CC(=O)CF
Product: C=C=C(CC(C)(O)CF)OC
Barrier: 37.3 ± 0.8 kcal/mol
Reaction energy: 1.8 ± 0.8 kcal/mol

Reactant: C=CC(=C)OC.CC(=O)CF
Product: C=CC(C)(OC)OC(=C)CF
Barrier: 40.2 ± 0.8 kcal/mol
Reaction energy: -0.3 ± 0.8 kcal/mol

Reactant: C=CC(=C)OC.CC(=O)CF
Product: C/C=C(\CCC(=O)CF)OC
Barrier: 53.3 ± 2.1 kcal/mol
Reaction energy: -18.6 ± 0.8 kcal/mol

* * *

Reactant: CCC1=C(C(=O)S)COC1C
Product: CCC1=C(C(O)=S)COC1C
Barrier: 29.2 ± 0.8 kcal/mol
Reaction energy: 0.4 ± 0.8 kcal/mol

Reactant: CCC1=C(C(=O)S)COC1C
Product: C/C=C1\C(=C(/O)S)COC1C
Barrier: 39.5 ± 0.8 kcal/mol
Reaction energy: 18.8 ± 0.8 kcal/mol

Reactant: CCC1=C(C(=O)S)COC1C
Product: CCC1=CCOC1C.O=C=S
Barrier: 52.8 ± 2.1 kcal/mol
Reaction energy: -3.8 ± 0.8 kcal/mol

Reactant: CCC1=C(C(=O)S)COC1C
Product: C=C(C(=O)S)C(CC)C(C)=O
Barrier: 55.7 ± 0.8 kcal/mol
Reaction energy: -1.2 ± 0.8 kcal/mol

Reactant: CCC1=C(C(=O)S)COC1C
Product: C=C/C(CC)=C(\CO)C(=O)S
Barrier: 71.2 ± 0.8 kcal/mol
Reaction energy: 14.3 ± 0.8 kcal/mol

Reactant: CCC1=C(C(=O)S)COC1C
Product: C.CCc1cocc1C(=O)S
Barrier: 71.3 ± 0.8 kcal/mol
Reaction energy: 2.2 ± 0.8 kcal/mol

Reactant: CCC1=C(C(=O)S)COC1C
Product: C=C1/C(=C(/S)OC)COC1C
Barrier: 80.7 ± 0.8 kcal/mol
Reaction energy: 31.1 ± 0.8 kcal/mol

* * *

Reactant: C1=CCC=C1.FCc1cccs1
Product: FCC1=C[C@@H]2[C@H](S1)[C@H]1C=C[C@@H]2C1
Barrier: 26.6 ± 0.8 kcal/mol
Reaction energy: -11.4 ± 0.8 kcal/mol

Reactant: C1=CCC=C1.FCc1cccs1
Product: FC[C@@]12SC=C[C@@H]1[C@@H]1C=C[C@H]2C1
Barrier: 28.1 ± 0.8 kcal/mol
Reaction energy: -10.6 ± 0.8 kcal/mol

Reactant: C1=CCC=C1.FCc1cccs1
Product: FCc1sccc1C1C=CCC1
Barrier: 45.0 ± 0.9 kcal/mol
Reaction energy: -21.2 ± 0.8 kcal/mol

* * *

Reactant: C/C(O)=N/N.C=CC(O)Cl
Product: C[C@@H]([C@H](O)Cl)[C@@](C)(O)N=N
Barrier: 36.9 ± 0.7 kcal/mol
Reaction energy: -15.8 ± 0.7 kcal/mol

Reactant: C/C(O)=N/N.C=CC(O)Cl
Product: C/C(O)=N/NCCC(O)Cl
Barrier: 53.8 ± 0.7 kcal/mol
Reaction energy: -22.2 ± 0.7 kcal/mol

Reactant: C/C(O)=N/N.C=CC(O)Cl
Product: C/C(=N/N)O[C@@H](C)[C@@H](O)Cl
Barrier: 57.5 ± 0.7 kcal/mol
Reaction energy: -14.0 ± 0.7 kcal/mol

* * *

Reactant: CF.c1cc[nH]c1
Product: Cn1cccc1.F
Barrier: 68.0 ± 0.5 kcal/mol
Reaction energy: -9.1 ± 0.5 kcal/mol

Reactant: CF.c1cc[nH]c1
Product: FCC1C=CCN1
Barrier: 69.2 ± 0.5 kcal/mol
Reaction energy: 3.0 ± 0.5 kcal/mol

Reactant: CF.c1cc[nH]c1
Product: C[C@@H]1C=CN[C@@H]1F
Barrier: 83.5 ± 0.5 kcal/mol
Reaction energy: -9.2 ± 0.5 kcal/mol

* * *

Reactant: CS(=O)(=O)CF.N
Product: CS(N)(=O)(O)CF
Barrier: 53.4 ± 0.6 kcal/mol
Reaction energy: 48.0 ± 0.5 kcal/mol

Reactant: CS(=O)(=O)CF.N
Product: C[NH3+].O=S([O-])CF
Barrier: 74.6 ± 0.6 kcal/mol
Reaction energy: 2.6 ± 0.5 kcal/mol

Reactant: CS(=O)(=O)CF.N
Product: CN.O=S(O)CF
Barrier: 76.3 ± 0.7 kcal/mol
Reaction energy: 16.0 ± 0.5 kcal/mol

Reactant: CS(=O)(=O)CF.N
Product: C.NS(=O)(=O)CF
Barrier: 91.0 ± 0.5 kcal/mol
Reaction energy: -3.2 ± 0.5 kcal/mol